Isomers by computed energy, kJ/mol (gas phase, electronic energies; best shapes found)

C=NNNC=O < CN1NNC1=O < CNNN=C=O < CN1NN=C1O
0, 2 ± 2, 27 ± 2, 68 ± 2

---

C=C(C)/C(C[SiH3])=N\C(C)O < C/C=N/C([SiH3])C(O)=C(C)C < CC(C)=C1[C@@H]([SiH3])N1[C@@H](C)O
0, 1 ± 3, 97 ± 3

---

COC/C(C)=C(/NO)C(N)=S < COC[C@@H](C)[C@]1(C(N)=S)NO1 < COC/C(C)=C(/NO)C(=N)S
0, 15 ± 3, 62 ± 3

---

N=[N+]([O-])CO < [O-]/[NH+]=N\CO < [O-]/[NH+]=N/CO < OCN1NO1 < [O-][NH2+]N1CO1 < OC[NH+]1[N-]O1
0, 10 ± 1, 36 ± 1, 204 ± 1, 305 ± 2, 339 ± 1

---

C=CC(=O)CC(N)=S < C=C1OC(=N)SC1C < C=C1CCSC(=N)O1 < C=CC(=C)OC(N)=S < C=C=CCSC(N)=O < NC(=S)OC1=CCC1 < C=CC(=C)OC(=N)S
0, 21 ± 2, 44 ± 2, 56 ± 2, 58 ± 2, 96 ± 2, 113 ± 2

---

CSCCCC(=O)Cl < COC1(Cl)CCCS1 < COC(=S)CCCCl < C=CCC(S)(Cl)OC
0, 40 ± 2, 49 ± 2, 124 ± 2

---

C[C@@H]1CCNC[C@H](C)S1 < C[C@@H]1CCNC[C@@H](C)S1 < C=C(C)SC(C)CCN
0, 5 ± 3, 42 ± 3

---

C[C@@H](F)[C@@]1(S)OCC(C)(C)O1 < CC(F)C(=S)OCC(C)(C)O < CC(F)C(=S)OC(C)(C)CO
0, 8 ± 3, 30 ± 3

---

C[C@H]1[NH2+][BH2-][C@@]1(C#N)CC=O < BN=C=C1C[C@H](O)N[C@@H]1C < B[C@@]1(C#N)C[C@H](O)N[C@@H]1C < B[C@@]12C[C@@H](N[C@@H]1C)OC2=N < C[C@@H](/[NH+]=C\O)[C@@]1(C#N)[BH2-]C1 < B[C@@]12[C]NO[C@@H](C1)N[C@@H]2C
0, 47 ± 3, 56 ± 3, 61 ± 3, 169 ± 3, 364 ± 3

---

C/N=C(\C)C=C=CS < CC1=C/C(=C\S)N1C < C=C1C=C(CS)N1C < CC1=[N+](C)/C(=C/[S-])C1 < CC1=CC(C(C)S)=N1 < C=C1[CH-]/C(=C\S)[NH+]1C
0, 15 ± 2, 27 ± 2, 46 ± 2, 81 ± 2, 140 ± 2